Lowest calculated barriers found (electronic energies, gas phase; reactants and products apart; from a machine-learned potential)

reaction, barrier, reaction energy (kJ/mol)
C#COC(O)(F)CC -> C=C=O.CCC(=O)F | 80 ± 2 | -119 ± 2
C#COC(O)(F)CC -> C/C=C(\O)F.C=C=O | 161 ± 2 | -17 ± 2
C#COC(O)(F)CC -> C#COC(=O)CC.F | 168 ± 2 | 15 ± 2
C#COC(O)(F)CC -> C#CO.CCC(=O)F | 171 ± 2 | 21 ± 2
CCC(Cl)N(C)C(=O)O -> C/C=C/N(C)C(=O)O.Cl | 158 ± 3 | 87 ± 3
CCC(Cl)N(C)C(=O)O -> CCC(Cl)NC.O=C=O | 182 ± 3 | 4 ± 3
CCC(Cl)N(C)C(=O)O -> C/C=C/Cl.CN=C(O)O | 333 ± 3 | 175 ± 3
CCC(Cl)N(C)C(=O)O -> CCC(Cl)/N=C(\O)OC | 340 ± 3 | 97 ± 3
CCC(Cl)N(C)C(=O)O -> CCC(Cl)O/C(O)=N/C | 344 ± 3 | 112 ± 3
CCC(Cl)N(C)C(=O)O -> CC/C=N/C(=O)O.CCl | 375 ± 3 | 106 ± 3
CCC(Cl)N(C)C(=O)O -> CN1C(Cl)CCC1(O)O | 393 ± 3 | 64 ± 3
C/C(F)=C(/N)Cl.O=C1OC=C2CN12 -> C/C(F)=C(\Cl)NC1(O)OC=C2CN21 | 168 ± 4 | -9 ± 4
CN/C(=C/S)C(C)C -> CNC1(C(C)C)CS1 | 165 ± 2 | -6 ± 2
CN/C(=C/S)C(C)C -> C/N=C(/CS)C(C)C | 243 ± 2 | -1 ± 2
CN/C(=C/S)C(C)C -> CNC(C=S)C(C)C | 272 ± 2 | 22 ± 2
CN/C(=C/S)C(C)C -> C.C/C=C(/C=S)NC | 284 ± 2 | 77 ± 2
CNC(=S)ON(C)C -> C=NC.CNC(=O)S | 133 ± 3 | -86 ± 2
CNC(=S)ON(C)C -> CNC(=O)SN(C)C | 182 ± 9 | -137 ± 2
CNC(=S)ON(C)C -> CSC(=N)ON(C)C | 312 ± 2 | 34 ± 2
COC1C(=O)OC([O-])=C1c1ccc(Cl)cc1 -> COC(=O)/C=C(\C(=O)[O-])c1ccc(Cl)cc1 | 106 ± 5 | 8 ± 5
COC1C(=O)OC([O-])=C1c1ccc(Cl)cc1 -> [CH2-][OH+]C1C(=O)OC([O-])=C1c1ccc(Cl)cc1 | 367 ± 5 | 319 ± 5